Calculated reactions, lowest barriers found (gas phase, electronic energies; products apart; closed-shell steps only; ±0.019 eV)

# CCC(C)/C=C\Br

| product | barrier (eV) | reaction energy (eV) |
|---|---|---|
| C/C=C/CBr.C=C | 2.59 | +1.07 |
| C/C=C\CBr.C=C | 2.82 | +1.13 |
| C=C(Br)C(C)CC | 3.67 | -0.04 |

# C[C@@]1(N)C[C@@](F)(Cl)CN1

| product | barrier (eV) | reaction energy (eV) |
|---|---|---|
| CC1=NCC(F)(Cl)C1.N | 2.32 | +0.33 |
| CC(=N)CC(F)(Cl)CN | 2.41 | +0.34 |

# CC(O)[SiH2]C#N

| product | barrier (eV) | reaction energy (eV) |
|---|---|---|
| CC(C#N)[SiH2]O | 2.03 | -1.49 |
| CC[SiH](O)C#N | 2.26 | -2.07 |
| CC=O.N=C=[SiH2] | 2.55 | +2.68 |
| CC1O[SiH2]1.[C-]#[NH+] | 2.57 | +1.85 |
| C#N.CC1O[SiH2]1 | 2.64 | +1.19 |
| CC([OH2+])[SiH]=C=[N-] | 2.66 | +2.62 |
| C[C@@H]1O[Si@@H]1C#N.[H][H] | 2.79 | +0.99 |
| C=C[SiH2]C#N.O | 2.90 | +0.40 |
| CC1OC(=N)[SiH2]1 | 3.31 | +0.96 |
| C=CO.N=C=[SiH2] | 3.39 | +3.08 |
| CC(=O)[SiH2]C#N.[H][H] | 4.05 | +1.09 |